Computed reactions and their energies (electronic energies, gas phase; relative to the pair in contact; products in contact; from a machine-learned potential, ±0.6 kcal/mol)

{"reactant": "O=CCCBr.[Cl-]", "reactions_kcal_mol": [{"product": "O=CCCCl.[Br-]", "reaction_energy": -6, "type": "substitution at carbon"}, {"product": "C=CC=O.Cl.[Br-]", "reaction_energy": 12, "type": "loss of bromide"}, {"product": "C=C.O=CCl.[Br-]", "reaction_energy": 13, "type": "loss of bromide"}]}


{"reactant": "C=C[O-].ClCCCBr", "reactions_kcal_mol": [{"product": "C=COCCCCl.[Br-]", "reaction_energy": -26, "type": "substitution at carbon"}, {"product": "C=COCCCBr.[Cl-]", "reaction_energy": -24, "type": "substitution at carbon"}, {"product": "C=CCCl.C=CO.[Br-]", "reaction_energy": -27, "type": "loss of bromide"}]}


{"reactant": "OCCBr.[BH4-]", "reactions_kcal_mol": [{"product": "B.CCO.[Br-]", "reaction_energy": -8, "type": "loss of bromide"}, {"product": "[BH3-]OCCBr.[H][H]", "reaction_energy": -1}]}


{"reactant": "CCBr.O=P([O-])(O)O", "reactions_kcal_mol": [{"product": "CCOP(=O)(O)O.[Br-]", "reaction_energy": 0, "type": "substitution at carbon"}, {"product": "C=C.O=P(O)(O)O.[Br-]", "reaction_energy": -7, "type": "loss of bromide"}]}